Calculated reaction energies (gas phase, no zero-point energy; reactants and products apart; closed-shell steps only; from a machine-learned potential)

Start: CC1=C(C=O)C(C)(Cl)CC1
→ C=C1CCC(C)(Cl)/C1=C/O: energy change 45 ± 3 kJ/mol  ([1,5] hydrogen shift)
→ CC1=CCC(C)=C1C=O.Cl: energy change 65 ± 3 kJ/mol  (loss of hydrogen chloride)
→ C.CC1=CCC(Cl)=C1C=O: energy change 86 ± 3 kJ/mol  (loss of methane)
Start: CC(=O)OOCc1cccs1
→ CC(=O)O.O=Cc1cccs1: energy change -250 ± 3 kJ/mol  (loss of acetic acid)
→ C=C=O.OOCc1cccs1: energy change 156 ± 3 kJ/mol  (loss of ketene)
→ C=C1OOC[C@@H]2SC=C[C@H]2O1: energy change 150 ± 3 kJ/mol
Start: CSC(=O)COc1ccccc1.[SiH4]
→ CSC(COc1ccccc1)O[SiH3]: energy change -130 ± 4 kJ/mol  (addition)
→ CSC(=O)COC1=CC([SiH3])C=CC1: energy change 10 ± 4 kJ/mol  (addition)
→ CSC(=O)CO[C@H]1C=C[C@H]([SiH3])C=C1: energy change 36 ± 4 kJ/mol  (addition)
→ CSC(=O)COC1([SiH3])C=CCC=C1: energy change 52 ± 4 kJ/mol  (addition)
→ CSC(=O)COC1=CCC=CC1[SiH3]: energy change 10 ± 4 kJ/mol  (addition)
→ CSC(=O)CO[SiH3].c1ccccc1: energy change -129 ± 4 kJ/mol
Start: COCC(=O)SC.P
→ COCC(O)(P)SC: energy change -9 ± 2 kJ/mol  (addition)
→ COCC=O.CSP: energy change 13 ± 2 kJ/mol
→ COCC(OP)SC: energy change -31 ± 2 kJ/mol  (addition)
Start: N[C@@](O)(F)[C@@H]1CO1
→ F.NC(=O)C1CO1: energy change -14 ± 2 kJ/mol  (loss of hydrogen fluoride)
→ F.N=C(O)C1CO1: energy change 39 ± 2 kJ/mol  (loss of hydrogen fluoride)
→ N.O=C(F)C1CO1: energy change 32 ± 2 kJ/mol  (loss of ammonia)
→ N[C@]1(F)O[C@H]1CO: energy change 24 ± 2 kJ/mol
→ N=C(F)C1CO1.O: energy change 70 ± 2 kJ/mol  (loss of water)
Start: C=P.CSC(=O)Cc1ccc(Cl)cc1
→ CPO/C(=C\c1ccc(Cl)cc1)SC: energy change -76 ± 4 kJ/mol  (addition)
→ C=PC(O)(Cc1ccc(Cl)cc1)SC: energy change -18 ± 4 kJ/mol  (addition)
→ C=PO.CS[C]Cc1ccc(Cl)cc1: energy change 175 ± 4 kJ/mol
Start: C=CCC(C)(C=N)OCC
→ C=CCN/C=C(\C)OCC: energy change 36 ± 3 kJ/mol  ([3,3] sigmatropic shift)
→ C=C(C=N)OCC.C=CC: energy change 79 ± 3 kJ/mol  (loss of propene)
→ CCO[C@@]1(C)C=N[C@H](C)C1: energy change -75 ± 3 kJ/mol
→ C=CC.CCOC(C)=C=N: energy change 137 ± 3 kJ/mol  (loss of propene)
→ C=C(CC)CC(C)(O)C=N: energy change -51 ± 3 kJ/mol
Start: COC(C)(P)CSC
→ CO.CSCC(C)=P: energy change 58 ± 2 kJ/mol  (loss of methanol)
→ CO[PH2]=C(C)CSC: energy change 52 ± 2 kJ/mol  ([1,2] shift of a group)
→ CO/C(C)=C/SC.P: energy change 70 ± 2 kJ/mol
→ C=C(P)CSC.CO: energy change 71 ± 2 kJ/mol  (loss of methanol)
→ CO.CS/C=C(\C)P: energy change 54 ± 2 kJ/mol  (loss of methanol)
→ COC(C)=P.CSC: energy change 54 ± 2 kJ/mol
→ C.COC(=P)CSC: energy change 48 ± 2 kJ/mol  (loss of methane)
Start: C/C(=N/N)C1(Br)COC1=O
→ CC1=N[NH2+]CC1(Br)C(=O)[O-]: energy change 23 ± 3 kJ/mol  ([1,6] shift of a group)
→ Br.C/C(N=N)=C1\COC1=O: energy change 104 ± 3 kJ/mol  (loss of hydrogen bromide)
→ CC1=NNC(=O)C1(Br)CO: energy change -95 ± 3 kJ/mol
→ C/C(=N/N)C(Br)=C=O.C=O: energy change 166 ± 3 kJ/mol  (retro-[2+2] cycloaddition)
→ C=C(NN)C1(Br)COC1=O: energy change 47 ± 3 kJ/mol  ([1,3] hydrogen shift)
→ C/C(=N/N)C(Br)C=O.[C-]#[O+]: energy change 24 ± 3 kJ/mol  (loss of carbon monoxide)
Start: CC1=CC[C@@]2(N)ON[C@@H]12
→ C/C(C=N)=C/CC(N)=O: energy change -229 ± 3 kJ/mol
→ CC1=CCC(=N)C1NO: energy change -28 ± 3 kJ/mol
Start: CCc1ccncc1C
→ C/C=C1\C=CN=CC1C: energy change 127 ± 3 kJ/mol
→ C=C1C=NCC=C1CC: energy change 117 ± 3 kJ/mol  ([1,5] hydrogen shift)
→ CCC1=C=CN=CC1C: energy change 317 ± 3 kJ/mol
Start: C[C@@H](O)C1=CCNC[C@H]1N
→ C[C@H]1O[C@@]12CCNC[C@H]2N: energy change 49 ± 3 kJ/mol
→ C[C@@H](O)[C@]12CCNC[C@H]1N2: energy change 40 ± 3 kJ/mol
→ C.NC1CNCC=C1C=O: energy change 36 ± 3 kJ/mol  (loss of methane)
→ C=NC/C=C(\CN)C(C)O: energy change 83 ± 3 kJ/mol